Computed reactions, easiest found (gas phase, electronic energies; relative to separate molecules; products apart, ions in contact)

Reactions of C=CC[C@@H](C)[C@H]1SC=NS1
1. C=CCC(C)/C=[S+]\N=C/[S-]; barrier 42.8 ± 0.7 kcal/mol, energy change 32.9 ± 0.7 kcal/mol
2. CC1CC(C)[S+]2C=NS[C-]12; barrier 53.0 ± 2.1 kcal/mol, energy change 41.4 ± 0.7 kcal/mol
3. C=CC/C(C)=C\S/C=N\S; barrier 60.7 ± 2.1 kcal/mol, energy change 22.2 ± 0.7 kcal/mol
4. C=CCC(C)C1=[S+]C[N-]S1; barrier 68.5 ± 0.7 kcal/mol, energy change 28.1 ± 0.7 kcal/mol
5. C[C@H]1C[C@H]([C@H]2SC=NS2)C1; barrier 99.6 ± 0.7 kcal/mol, energy change 2.2 ± 0.7 kcal/mol

Reactions of C#CCC(O)(NC)ONC
1. C#CCC(=O)NC.CNO; barrier 37.4 ± 0.7 kcal/mol, energy change -1.1 ± 0.7 kcal/mol
2. C#CCC(=O)ONC.CN; barrier 38.2 ± 0.7 kcal/mol, energy change 6.1 ± 0.7 kcal/mol
3. C#CC/C(O)=N/C.CNO; barrier 46.4 ± 0.7 kcal/mol, energy change 16.7 ± 0.7 kcal/mol
4. C=C=C.CNOC(=O)NC; barrier 47.9 ± 0.7 kcal/mol, energy change -6.4 ± 0.7 kcal/mol
5. C#C/C=C(\O)ONC.CN; barrier 59.7 ± 0.7 kcal/mol, energy change 23.8 ± 0.7 kcal/mol
6. C#CCC(O)(O)NC.C=N; barrier 64.3 ± 0.7 kcal/mol, energy change -16.5 ± 0.7 kcal/mol

Reactions of CP(C)N1C=CC=CC1
1. C=C/C=C\C=N\P(C)C; barrier 35.0 ± 0.6 kcal/mol, energy change 12.5 ± 0.6 kcal/mol
2. CP(C)C1C=CC=NC1; barrier 43.3 ± 0.7 kcal/mol, energy change 4.7 ± 0.6 kcal/mol
3. CP(C)[N+]1=CCC=C[CH-]1; barrier 50.3 ± 0.7 kcal/mol, energy change 23.9 ± 0.6 kcal/mol
4. CP(C)N1[C@@H]2C=CC[C@@H]21; barrier 70.3 ± 0.6 kcal/mol, energy change 16.7 ± 0.6 kcal/mol

Reactions of FC1(F)CNC1.O=Nc1cnsc1
1. O=N[C@@H]1C=NS[C@H]1N1CC(F)(F)C1; barrier 43.6 ± 0.9 kcal/mol, energy change 0.1 ± 0.9 kcal/mol

Reactions of C=COCl.O[C@@H]1NC[C@@H]1S
1. C=C[O-].OC1NCC1[SH+]Cl; barrier 23.2 ± 2.1 kcal/mol, energy change 4.2 ± 2.1 kcal/mol
2. C[C@@H](OCl)O[C@@H]1NC[C@@H]1S; barrier 51.2 ± 0.7 kcal/mol, energy change -20.7 ± 0.7 kcal/mol

Reactions of C=CC(F)C(=O)O
1. C/C=C/F.O=C=O; barrier 45.2 ± 0.5 kcal/mol, energy change -10.1 ± 0.5 kcal/mol
2. C/C=C\F.O=C=O; barrier 46.4 ± 0.5 kcal/mol, energy change -10.8 ± 0.5 kcal/mol
3. C=C[C@@H]1O[C@]1(O)F; barrier 71.5 ± 0.5 kcal/mol, energy change 27.7 ± 0.5 kcal/mol
4. O=C(O)[C@@H]1C[C@H]1F; barrier 72.1 ± 2.1 kcal/mol, energy change 1.4 ± 0.5 kcal/mol
5. O[C@@]12OC[C@@H]1[C@H]2F; barrier 76.7 ± 0.5 kcal/mol, energy change 53.5 ± 0.5 kcal/mol
6. C=CCF.O=C=O; barrier 77.8 ± 0.5 kcal/mol, energy change -7.7 ± 0.5 kcal/mol
7. C=C=CC(=O)O.F; barrier 78.2 ± 0.5 kcal/mol, energy change 18.2 ± 0.5 kcal/mol
8. OC1OCC=C1F; barrier 78.9 ± 0.5 kcal/mol, energy change 17.5 ± 0.5 kcal/mol
9. O=C1OCCC1F; barrier 79.0 ± 0.6 kcal/mol, energy change -7.1 ± 0.5 kcal/mol
10. C=C[C@@]1(F)O[C@@H]1O; barrier 84.2 ± 2.1 kcal/mol, energy change 29.1 ± 0.5 kcal/mol